Computed reactant, transition state and product (gas phase, electronic energies; from a machine-learned potential, ±0.6 kcal/mol)

CC[C@@]12C[C@]1(N)CNO2 → CCC(=O)CC1(N)CN1

21
reactant, positions in Å
C -0.70 -2.25 0.71
C -0.31 -1.62 -0.62
C 0.44 -0.34 -0.45
C 0.47 0.74 -1.49
C -0.18 0.98 -0.14
N -1.60 1.14 -0.10
C 0.73 1.56 0.92
N 1.98 0.80 0.85
O 1.60 -0.50 0.35
H -1.32 -1.56 1.29
H 0.18 -2.48 1.30
H -1.27 -3.16 0.56
H -1.20 -1.40 -1.21
H 0.30 -2.32 -1.20
H -0.20 0.62 -2.32
H 1.41 1.24 -1.71
H -1.87 2.09 -0.32
H -1.97 0.92 0.81
H 0.96 2.62 0.80
H 0.27 1.41 1.90
H 2.53 1.20 0.09

21
transition state, 29.4 kcal/mol above the reactant
C -0.63 -2.18 0.71
C -0.37 -1.61 -0.67
C 0.65 -0.50 -0.64
C 0.53 0.76 -1.47
C -0.12 1.02 -0.17
N -1.49 1.13 -0.16
C 0.63 1.44 1.08
N 1.95 0.99 1.30
O 1.76 -0.66 -0.03
H -1.09 -1.44 1.36
H 0.31 -2.49 1.17
H -1.29 -3.05 0.66
H -1.30 -1.23 -1.11
H 0.01 -2.39 -1.34
H -0.15 0.76 -2.32
H 1.49 1.23 -1.66
H -1.93 1.66 -0.88
H -1.93 1.21 0.74
H 0.68 2.54 1.00
H -0.00 1.20 1.94
H 2.53 1.28 0.52

21
product, -31.4 kcal/mol relative to the reactant
C -0.01 -2.53 -0.35
C -0.05 -1.43 -1.41
C 0.99 -0.36 -1.10
C 0.52 1.04 -0.76
C -0.15 1.13 0.61
N -1.48 0.63 0.79
C 0.21 2.25 1.50
N 0.76 0.90 1.72
O 2.16 -0.63 -1.13
H -0.30 -2.15 0.63
H 0.99 -2.93 -0.27
H -0.70 -3.34 -0.61
H -1.04 -1.00 -1.51
H 0.23 -1.85 -2.38
H -0.19 1.39 -1.52
H 1.40 1.68 -0.76
H -1.56 -0.34 0.51
H -2.15 1.16 0.25
H 0.93 2.99 1.17
H -0.56 2.60 2.17
H 0.24 0.47 2.47

Changing bonds at start, saddle and product (Å; atoms numbered as listed): C3-C5 1.49, 1.77, 2.53; N8-O9 1.44, 2.13, 3.53; C5-N8 2.38, 2.54, 1.46